Calculated reaction energies (gas phase, electronic energies; products apart; from a machine-learned potential, ±0.6 kcal/mol)

C[C:1](C(=S)Cl)([NH2:2])[N:3]=[NH:4] → C/[C:1](=C(/[S-])Cl)[NH3+:2].[N:3]#[N:4] (loss of nitrogen): broken C1–N3, N4–H5; formed N2–H5; ΔE = -37.1 kcal/mol

C[C:1](N=[NH:3])([NH2:2])[C:4](Cl)=[S:5] → C[C:1]1=N[NH:3][S:5][C:4]1(Cl)[NH2:2] (rearrangement): broken C1–N2; formed N2–C4, N3–S5; ΔE = -12.5 kcal/mol

CC(N=N)([NH2:1])[C:2](=S)[Cl:3] → CC1(N=N)[NH:1][C:2]1=S.[ClH:3] (loss of hydrogen chloride): broken N1–H4, C2–Cl3; formed N1–C2, Cl3–H4; ΔE = 27.8 kcal/mol

CC(N=N)([NH2:1])[C:2](Cl)=[S:3] → C[C@]1(N=N)[NH:1][C@@:2]1(Cl)[SH:3] (rearrangement): broken N1–H4; formed N1–C2, S3–H4; ΔE = 15.6 kcal/mol